Isomers, calculated energies in kJ/mol (electronic energies, gas phase; best shapes found; ±3 kJ/mol)

C=C1C(=S)[C@@H](CC)[C@H]1Cl  0
C#C/C(S)=C(\CC)CCl  55
C#CC(=S)C(CC)CCl  56